Easiest reactions found, calculated (electronic energies, gas phase; products apart; closed-shell steps only; machine-learned potential)

Reactant: CC(C)C1=NCCO1
Product: C/C=N\C(=O)C(C)C
Barrier: 289 ± 2 kJ/mol
Reaction energy: +6 ± 2 kJ/mol

Reactant: CC(C)C1=NCCO1
Product: CC(C)=C=NCCO
Barrier: 329 ± 2 kJ/mol
Reaction energy: +131 ± 2 kJ/mol

Reactant: CC(C)C1=NCCO1
Product: CC(C)=C1NCCO1
Barrier: 330 ± 2 kJ/mol
Reaction energy: +60 ± 2 kJ/mol

Reactant: CC(C)C1=NCCO1
Product: CC(C)C1=[NH+][CH-]CO1
Barrier: 351 ± 2 kJ/mol
Reaction energy: +218 ± 2 kJ/mol

* * *

Reactant: C=C(C)[C@@H]1N[C@H](C)[C@H]1C
Product: C=C[C@@H](C)[C@@H](N)C(=C)C
Barrier: 291 ± 3 kJ/mol
Reaction energy: -9 ± 3 kJ/mol

Reactant: C=C(C)[C@@H]1N[C@H](C)[C@H]1C
Product: C[C@H]1[C@H]2N[C@@H]1CC[C@H]2C
Barrier: 486 ± 3 kJ/mol
Reaction energy: -47 ± 3 kJ/mol

* * *

Reactant: C=C[SiH2]C#CN
Product: CC1[SiH2]C1=C=N
Barrier: 201 ± 2 kJ/mol
Reaction energy: +50 ± 2 kJ/mol

Reactant: C=C[SiH2]C#CN
Product: C=C.N=C=C=[SiH2]
Barrier: 259 ± 2 kJ/mol
Reaction energy: +183 ± 2 kJ/mol

Reactant: C=C[SiH2]C#CN
Product: C=C[SiH]=C=C=N.[H][H]
Barrier: 262 ± 2 kJ/mol
Reaction energy: +182 ± 2 kJ/mol

Reactant: C=C[SiH2]C#CN
Product: NC#C[SiH]1CC1
Barrier: 289 ± 9 kJ/mol
Reaction energy: +33 ± 2 kJ/mol

Reactant: C=C[SiH2]C#CN
Product: C=C[SiH2]C=C=N
Barrier: 308 ± 2 kJ/mol
Reaction energy: -38 ± 2 kJ/mol